Lowest calculated barriers found (electronic energies, gas phase; relative to separate molecules; ±0.8 kcal/mol)

reaction, reaction energy, barrier (kcal/mol)
C=C/C(C)=C/Cl.N[SiH2]NC=O >> CC1=CCO[C@@H](N[SiH2]N)[C@@H]1Cl  -8.4  37.9
C=C/C(C)=C/Cl.N[SiH2]NC=O >> C/C=C(\C)[C@@H](Cl)[Si@H](N)NC=O  -29.9  54.4
C=C/C(C)=C/Cl.N[SiH2]NC=O >> C/C(=C/CN(C=O)[SiH2]N)CCl  -15.2  54.6
C=C/C(C)=C/Cl.N[SiH2]NC=O >> C/C(=C\Cl)C(C)N[SiH2]NC=O  -12.9  64.0